Easiest reactions found, calculated (gas phase, no zero-point energy; reactants and products apart; closed-shell steps only; from a machine-learned potential)

reactant: COC1(C)CC=CN(O)C1
product: COC1(C)C=CC=NC1.O
barrier: 49.1 ± 0.8 kcal/mol
reaction energy: -21.8 ± 0.7 kcal/mol

reactant: COC1(C)CC=CN(O)C1
product: C=C(C)OC.C=C/C=N/O
barrier: 58.2 ± 0.8 kcal/mol
reaction energy: 22.0 ± 0.7 kcal/mol

reactant: COC1(C)CC=CN(O)C1
product: COC1(C)C=C[CH-][NH+](O)C1
barrier: 62.7 ± 0.7 kcal/mol
reaction energy: 41.0 ± 0.7 kcal/mol

reactant: COC1(C)CC=CN(O)C1
product: COC1(C)CC=C=NC1.O
barrier: 79.4 ± 0.8 kcal/mol
reaction energy: 16.4 ± 0.7 kcal/mol

reactant: COC1(C)CC=CN(O)C1
product: C=CCN(O)/C=C(/C)OC
barrier: 93.0 ± 0.8 kcal/mol
reaction energy: 24.9 ± 0.7 kcal/mol

* * *

reactant: CCC(=S)C(O)N/C=C/Br
product: CC/C(=C\O)SC(Br)C=N
barrier: 25.4 ± 0.7 kcal/mol
reaction energy: -1.2 ± 0.7 kcal/mol

reactant: CCC(=S)C(O)N/C=C/Br
product: CC/C(=C/O)SC(Br)C=N
barrier: 27.0 ± 0.7 kcal/mol
reaction energy: -4.2 ± 0.7 kcal/mol

reactant: CCC(=S)C(O)N/C=C/Br
product: C/C=C1/S[C@@H](Br)CN[C@@H]1O
barrier: 35.1 ± 0.7 kcal/mol
reaction energy: -14.1 ± 0.7 kcal/mol

reactant: CCC(=S)C(O)N/C=C/Br
product: CCC(=S)C=O.N=CCBr
barrier: 35.3 ± 0.7 kcal/mol
reaction energy: 10.9 ± 0.7 kcal/mol

reactant: CCC(=S)C(O)N/C=C/Br
product: CCC(=S)C=O.N/C=C/Br
barrier: 46.2 ± 0.7 kcal/mol
reaction energy: 14.1 ± 0.7 kcal/mol

reactant: CCC(=S)C(O)N/C=C/Br
product: CCC(=S)/C=N/C=C/Br.O
barrier: 55.2 ± 0.7 kcal/mol
reaction energy: 7.9 ± 0.7 kcal/mol

* * *

reactant: C=C=C(CNN)[SiH](C)SN
product: C=NN.CC#C[SiH](C)SN
barrier: 42.3 ± 0.7 kcal/mol
reaction energy: 7.2 ± 0.7 kcal/mol

reactant: C=C=C(CNN)[SiH](C)SN
product: C=C=C(C=N)[SiH](C)SN.N
barrier: 66.1 ± 2.1 kcal/mol
reaction energy: -16.0 ± 0.7 kcal/mol

* * *

reactant: CS/N=C(/C)Cl.S=NC1COC1
product: CSN(SN=C1COC1)C(C)Cl
barrier: 28.3 ± 2.2 kcal/mol
reaction energy: -24.7 ± 2.2 kcal/mol

reactant: CS/N=C(/C)Cl.S=NC1COC1
product: CSN1S/N=C/COCC1(C)Cl
barrier: 42.2 ± 2.2 kcal/mol
reaction energy: -18.7 ± 2.2 kcal/mol